Isomers, calculated energies in kcal/mol (gas phase, no zero-point energy; best shapes found; machine-learned potential, ±0.6 kcal/mol)

| isomer | energy |
|---|---|
| CS(=O)(=O)CPB(O)O | 0 |
| CS(=O)(=[OH+])C=[PH]=[B-](O)O | 42 |
| C=S(=O)(O)CPB(O)O | 50 |
| CS1(=O)(O)CPB(O)O1 | 57 |

| isomer | energy |
|---|---|
| CCC(=O)C(C)(N)C#N | 0 |
| C[C@H](C=O)[C@@](C)(N)C#N | 4 |
| C/C=C(/O)C(C)(N)C#N | 11 |
| CC[C@]1(O)N[C@@]1(C)C#N | 19 |

| isomer | energy |
|---|---|
| CC1=CC(Cl)CCC1 | 0 |
| CC1(Cl)C=CCCC1 | 1 |
| C=CCC(C)/C=C\Cl | 27 |

| isomer | energy |
|---|---|
| C[C@@H](S)[C@@](O)(CN)CF | 0 |
| C[C@H](CN)[C@@](F)(S)CO | 1 |
| C[C@H](CN)[C@](O)(S)CF | 1 |

| isomer | energy |
|---|---|
| N=CSCCCO | 0 |
| C1CONCSC1 | 31 |
| C=NOCCCS | 35 |
| C=CCSCNO | 40 |
| C=CCONCS | 50 |

| isomer | energy |
|---|---|
| NCPC(=O)O | 0 |
| [NH3+]C/P=C(\[O-])O | 16 |
| OC1(O)NCP1 | 22 |
| NCP=C(O)O | 22 |